[R]C=CC(=O)OC with methylamine (addition): calculated barriers for 7 substituents R (electronic energies, gas phase; relative to separate molecules; lowest routes found; from a machine-learned potential, ±0.7 kcal/mol)

R = methoxymethyl: CN.COC/C=C/C(=O)OC → CNC(O)(/C=C/COC)OC

| R | barrier (kcal/mol) | reaction energy (kcal/mol) |
|---|---|---|
| hydroxymethyl | 40 | 4 |
| fluoro | 39 | 4 |
| methylthio | 40 | 6 |
| cyanomethyl | 40 | 4 |
| methoxymethyl | 40 | 5 |
| acetoxy | 43 | 4 |
| H | 39 | 5 |